Calculated reaction energies (gas phase, no zero-point energy; relative to separate molecules; products apart, ions in contact; closed-shell steps only; ±0.7 kcal/mol)

C[C@@]1(F)CCC=[C:1]2[NH:2][C@@H:3]12>>CC1(F)CCC=[C:1]=[N:2][CH2:3]1
broken C1–C3, N2–H4; formed C3–H4
energy change -12.6 kcal/mol

* * *

C=C[C:1]1(N)C(F)=C[S:4][NH:3][CH2:2]1>>C=C/[C:1](N)=C(\F)C=[S:4].[CH2:2]=[NH:3]
broken C1–C2, N3–S4
energy change 16.0 kcal/mol

C=CC1(N)[CH2:1][NH:2][S:3]C=[C:4]1F>>C=C[C@](N)([CH:1]=[NH:2])[C@H:4](F)C=[S:3]
broken C1–H5, N2–S3; formed C4–H5
energy change 6.7 kcal/mol

C=CC1(N)[CH2:1][NH:2][S:3]C=[C:4]1F>>C=C[C@](N)([CH:1]=[NH:2])[C@@H:4](F)C=[S:3]
broken C1–H5, N2–S3; formed C4–H5
energy change 6.9 kcal/mol

C=CC1(N)CNS[CH:1]=[C:2]1[F:3]>>C=CC1(N)CNS[C:1]#[C:2]1.[FH:3]
broken C1–H4, C2–F3; formed F3–H4
energy change 66.7 kcal/mol

C=C[C:1]1([NH2:2])C(F)=CSN[CH2:3]1>>C=C[C:1](/C(F)=C\SN[CH3:3])=[NH:2]
broken C1–C3, N2–H4; formed C3–H4
energy change 13.9 kcal/mol

* * *

C#CC(N=[CH2:3])=[S:2].CS/C(F)=N\[OH:1]>>C#C/C(=N/[CH2:3][O:1]/N=C(/F)SC)[SH:2]
broken O1–H4; formed O1–C3, H4–S2
energy change -15.2 kcal/mol

C#C[C:2](N=C)=[S:3].CS/C(F)=N\[OH:1]>>C#C[C:2](N=C)([O:1]/N=C(/F)SC)[SH:3]
broken O1–H4; formed O1–C2, H4–S3
energy change -6.1 kcal/mol

C=NC(=S)[C:4]#[CH:3].CS/[C:1](F)=N\[OH:2]>>C=NC(=S)[C:4]([C:1](F)(N=[O:2])SC)=[CH2:3]
broken O2–H5; formed C1–C4, H5–C3
energy change -24.0 kcal/mol

C=NC(=S)[C:3]#[CH:2].CS/C(F)=N\[OH:1]>>C=NC(=S)/[CH:3]=[CH:2]/[O:1]/N=C(/F)SC
broken O1–H4; formed O1–C2, H4–C3
energy change -38.8 kcal/mol

* * *

O=c1[nH][nH:1]n[c:2]1Cl.S=C=N[C:4]#[CH:3]>>O=C1N[N:1]=N[C:2]1(Cl)[C:4](N=C=S)=[CH2:3]
broken N1–H5; formed C2–C4, H5–C3
energy change -45.6 kcal/mol

C#CN=[C:4]=[S:3].O=c1[nH][nH:1]n[c:2]1Cl>>C#C/N=[C:4](\[C:2]1(Cl)N=[N:1]NC1=O)[SH:3]
broken N1–H5; formed C2–C4, H5–S3
energy change -1.7 kcal/mol

C#CN=[C:3]=[S:2].O=c1c(Cl)n[nH][nH:1]1>>C#C/N=[C:3](\[n:1]1[nH]nc(Cl)c1=O)[SH:2]
broken N1–H4; formed N1–C3, H4–S2
energy change -6.5 kcal/mol

C#CN=C=S.Clc1n[nH][nH:2]c1=[O:1]>>C#CN=C=S.Clc1n[nH][n:2]c1[OH:1]
broken N2–H3; formed O1–H3
energy change -10.2 kcal/mol

* * *

C[C@]12CO[C@H:1](C1=[NH:4])[O:2]C2=[S:3]>>CC12CO[CH:1]=C1[NH:4][S:3]C2=[O:2]
broken C1–O2; formed S3–N4
energy change 4.4 kcal/mol

C[C@@]12C(=S)O[C@@H:3](C1=[NH:4])[O:2][CH2:1]2>>CC1([CH:1]=[O:2])C(=S)O[CH:3]=C1[NH2:4]
broken C1–H5, O2–C3; formed N4–H5
energy change -4.6 kcal/mol

C[C@]12CO[C@H:1](OC1=S)[C:2]2=[NH:3]>>CC1([C:2]#[N:3])CO[CH2:1]OC1=S
broken C1–C2, N3–H4; formed C1–H4
energy change -1.1 kcal/mol

* * *

C[C@H]1C[NH:1][C@@H:2]([F:3])[C@@H](O)N1>>C[C@H]1C[N:1]=[CH:2][C@@H](O)N1.[FH:3]
broken N1–H4, C2–F3; formed F3–H4
energy change 20.2 kcal/mol

C[C@H]1CN[C@@H](F)[C@@H:1]([OH:2])[NH:3]1>>C[C@@H](CN[C@@H](F)[CH:1]=[O:2])[NH2:3]
broken C1–N3, O2–H4; formed N3–H4
energy change 16.6 kcal/mol

C[C@H]1CN[C@@H](F)[C@@H:1]([OH:2])[NH:3]1>>C[C@H]1CN[C@@H](F)[CH:1]=[N:3]1.[OH2:2]
broken C1–O2, N3–H4; formed O2–H4
energy change 15.0 kcal/mol

* * *

C#CC/C(Cl)=C(/N)[CH:1]1C=C[CH2:2]1>>C#CC/C(Cl)=C(N)\[CH:1]=C\C=[CH2:2]
broken C1–C2
energy change -14.4 kcal/mol

C#CC/C(Cl)=C(/N)[CH:1]1C=C[CH2:2]1>>C#CC/C(Cl)=C(N)\[CH:1]=C/C=[CH2:2]
broken C1–C2
energy change -11.9 kcal/mol

C#CC/[C:1](Cl)=C(\C1C[CH:4]=[CH:3]1)[NH2:2]>>C#CC[C@@:1]1(Cl)C(=[NH:2])[C@@H]2C[CH2:4][C@@H:3]21
broken N2–H5; formed C1–C3, C4–H5
energy change -3.1 kcal/mol

C#CC/[C:1](Cl)=C(\C1C=CC1)[NH2:2]>>C#CC[C@@H:1](Cl)C([C@H]1C=CC1)=[NH:2]
broken N2–H3; formed C1–H3
energy change -1.0 kcal/mol

N/C(=C(\Cl)[CH2:3][C:2]#[CH:1])[CH:4]1C=CC1>>NC(/C(Cl)=[CH:3]\[CH:2]=[CH2:1])=[C:4]1\C=CC1
broken C3–H5, C4–H6; formed C1–H6, C2–H5
energy change -17.4 kcal/mol

* * *

C=C1C[C@:1](N)(O)[C@@H:2]1[C@:3](C)(F)[Br:4]>>C=C(C[C:1](=[NH2+])O)/[CH:2]=[C:3](/C)F.[Br-:4]
broken C1–C2, C3–Br4
energy change 24.4 kcal/mol

* * *

C#C[C:1]1([NH2:2])C[O:3]1>>C#C[C:1](C[OH:3])=[NH:2]
broken C1–O3, N2–H4; formed O3–H4
energy change -17.4 kcal/mol

C#C[C:1]1(N)[CH2:2][O:3]1>>C#C[CH:1](N)[CH:2]=[O:3]
broken C1–O3, C2–H4; formed C1–H4
energy change -16.5 kcal/mol

N[C:2]1(C#[CH:1])C[O:3]1>>N[C:2]1=C=[CH:1][O:3]C1
broken C2–O3; formed C1–O3
energy change -2.5 kcal/mol

C#C[C:1]1(N)O[CH2:2]1>>C#C[C-:1](N)[O+]=[CH2:2]
broken C1–C2
energy change 35.6 kcal/mol

C#C[C:1]1([NH2:2])[CH2:3][O:4]1>>C#C[C:1]([CH2:3][NH2:2])=[O:4]
broken C1–N2, C3–O4; formed N2–C3
energy change -20.8 kcal/mol

C#[C:1][C:2]1([NH2:3])CO1>>C#[CH:1].C1O[C:2]1=[NH:3]
broken C1–C2, N3–H4; formed C1–H4
energy change 25.2 kcal/mol

* * *

C=C1C(=[S:1])[CH2:2][CH:3]1[NH2:4]>>C=C(C([SH:1])=[CH2:2])[CH:3]=[NH:4]
broken C2–C3, N4–H5; formed S1–H5
energy change -5.3 kcal/mol

C=[C:1]1[C:2](=S)[CH2:3][CH:4]1N>>C=[C:1]=[C:2]=S.N[CH:4]=[CH2:3]
broken C1–C4, C2–C3
energy change 35.1 kcal/mol

C=C1C(=S)[CH2:1]C1[NH2:2]>>C=C1C([S-])=[CH:1]C1[NH3+:2]
broken C1–H3; formed N2–H3
energy change 33.7 kcal/mol

S=C1CC([NH2:3])[C:2]1=[CH2:1]>>S=C1C[C@H]2[C@:2]1([CH3:1])[NH:3]2
broken N3–H4; formed C1–H4, C2–N3
energy change 9.2 kcal/mol

* * *

CB(C)/C(=C/[OH:1])[O:2][NH2:3]>>CB(C)C(C=[O:1])=[O:2].[NH3:3]
broken O1–H4, O2–N3; formed N3–H4
energy change -20.4 kcal/mol

* * *

CC(=N)[N:3]([O:2]C=[CH2:1])[CH2:4]N>>C([CH3:1])=[O:2].CC(=N)/[N:3]=[CH:4]\N
broken O2–N3, C4–H5; formed C1–H5
energy change -41.8 kcal/mol